Isomers, calculated energies in kcal/mol (gas phase, no zero-point energy; best shapes found; machine-learned potential, ±0.8 kcal/mol)

O=NOC(O)/C=C\C(=O)[SiH3] < O=C([SiH3])/C=C\C(O)[N+](=O)[O-] < O=NOC(/C=C\O)C(=O)[SiH3] < O=NOC(/C=C/O)C(=O)[SiH3]
0, 2, 3, 4

CO[C@@H](O)[C@@H]1CC(=O)N=C(C)O1 ≈ COC(O)/C=C/C(=O)NC(C)=O < COC(O)C=C=C(O)NC(C)=O < CO[C@@H](O)C[C@H]1O/C1=N\C(C)=O
0, 0, 32, 35

O=CCCC(=O)c1ccco1 < O=C(/C=C/CO)c1ccco1 < OCC=C=C(O)c1ccco1
0, 13, 41

COCC(O)/C=C/C(=O)OC(F)(F)F < COC[C@@H]1O[C@H]1/C=C(\O)OC(F)(F)F < COCC(O)C=C=C(O)OC(F)(F)F
0, 32, 43

Cc1ccc(/C(O)=C/CC(=O)Cl)cc1 < Cc1ccc(C(O)/C=C/C(=O)Cl)cc1 < CC1=C[C@@H]2OC(Cl)=C[C@H]3[C@@H](O)[C@@]23C=C1
0, 6, 52

O=C(O)CC(O)C/C=C1/O[SiH2]1 < O=C([SiH3])/C=C\C(O)CC(=O)O < O=C(O)C[C@@H](O)C[C@@H]1[SiH2]C1=O
0, 1, 17